Easiest reactions found, calculated (gas phase, electronic energies; relative to separate molecules; products apart, ions in contact; from a machine-learned potential)

CC(C)=C1ONC=NC1(C)Br
* CC1(C)C(=O)C(C)(Br)N1C=N, Ea = 102 ± 9 kJ/mol   reaction energy -175 ± 3 kJ/mol

C=CC(=C=O)C=C
* C=CC1=CCC1=O, Ea = 114 ± 1 kJ/mol   reaction energy -9 ± 1 kJ/mol
* C=C[C@]12C[C@H]1C2=O, Ea = 268 ± 1 kJ/mol   reaction energy +87 ± 1 kJ/mol

CC(C)(C)/[O+]=C/C1CC1
* CC(C)C/[O+]=C/C1CC1, Ea = 162 ± 2 kJ/mol   reaction energy +31 ± 2 kJ/mol
* C.C[C+](C)O[C]C1CC1, Ea = 394 ± 2 kJ/mol   reaction energy +310 ± 2 kJ/mol

N#CF.NN1C(F)=C1F
* N/C(F)=N\C1(F)N=C1F, Ea = 37 ± 3 kJ/mol   reaction energy -477 ± 3 kJ/mol
* N=C(F)NN1C(F)=C1F, Ea = 127 ± 3 kJ/mol   reaction energy -159 ± 3 kJ/mol

CO/C(O)=C(\CO)CF
* C=C(CO)C(=O)OC.F, Ea = 70 ± 3 kJ/mol   reaction energy -63 ± 3 kJ/mol
* CO.O=C=C(CO)CF, Ea = 176 ± 3 kJ/mol   reaction energy +69 ± 3 kJ/mol
* CC(CO)(CF)C(=O)O, Ea = 284 ± 3 kJ/mol   reaction energy -158 ± 3 kJ/mol

Cc1nc(O)cn1C.OCC1=CC1
* CC1=NC(=O)C(C2(CO)CC2)N1C, Ea = 78 ± 4 kJ/mol   reaction energy -233 ± 4 kJ/mol